Lowest calculated barriers found (gas phase, no zero-point energy; reactants and products apart; closed-shell steps only; machine-learned potential)

CN[C@@H]1[C@@H](C)CC=C[C@H]1N

| product | barrier (kcal/mol) | reaction energy (kcal/mol) |
|---|---|---|
| CN[C@@H]1[C@@H](C)CC=[C-][C@H]1[NH3+] | 75 ± 1 | 69 ± 1 |

* * *

FC(=C=C1NCO1)C(=S)Br

| product | barrier (kcal/mol) | reaction energy (kcal/mol) |
|---|---|---|
| C=[NH+]C([O-])=C=C(F)C(=S)Br | 32 ± 1 | -1 ± 1 |
| C=O.N=C=C=C(F)C(=S)Br | 42 ± 1 | 11 ± 1 |
| F/C1=C(\Br)SNCOC#C1 | 48 ± 1 | 7 ± 1 |

* * *

C/C=C(S)/N=C\CN

| product | barrier (kcal/mol) | reaction energy (kcal/mol) |
|---|---|---|
| C[C@H]1C(S)=N[C@H]1CN | 35 ± 1 | -2 ± 1 |
| CC/C(S)=N\C=C/N | 38 ± 1 | -14 ± 1 |
| CC1[NH2+]C[CH-]N=C1S | 41 ± 1 | 36 ± 1 |
| CC=C=N/C=C\N.S | 52 ± 1 | 19 ± 1 |

* * *

CSN1[C@@H](F)[C@H]1S

| product | barrier (kcal/mol) | reaction energy (kcal/mol) |
|---|---|---|
| CSNC(F)C=S | 31 ± 2 | -16 ± 1 |
| CS/[N+](=C/S)[CH-]F | 52 ± 2 | 29 ± 1 |
| CS/N=C(\S)CF | 60 ± 2 | -25 ± 1 |

* * *

BC1=C(C)NN1.C=CCCSS

| product | barrier (kcal/mol) | reaction energy (kcal/mol) |
|---|---|---|
| CC1=C(BCCCCSS)NN1 | 2 ± 1 | -32 ± 1 |
| BC1=NN[C@]1(C)[C@H](C)CCSS | 28 ± 1 | -27 ± 1 |

* * *

CON1C(C=N)=NN1C.O=C1NC1C=S

| product | barrier (kcal/mol) | reaction energy (kcal/mol) |
|---|---|---|
| CON1C(C=N)=NN1C.O=C=N/C=C/S | 9 ± 1 | -32 ± 1 |

* * *

CC(C)[C@](O)(C(=O)F)[C@H](O)Br

| product | barrier (kcal/mol) | reaction energy (kcal/mol) |
|---|---|---|
| Br.CC(C)C(O)(C=O)C(=O)F | 34 ± 1 | 15 ± 1 |
| CC(C)C(=O)C(O)Br.F.[C-]#[O+] | 43 ± 1 | 17 ± 1 |
| CC(C)/C(O)=C(/O)F.O=CBr | 45 ± 1 | 39 ± 1 |
| CC(C)C(O)C(=O)F.O=CBr | 84 ± 1 | 15 ± 1 |

* * *

CCC1=C(C)CC(C)CO1

| product | barrier (kcal/mol) | reaction energy (kcal/mol) |
|---|---|---|
| C=C(C)C(=O)CC.C=CC | 56 ± 1 | 25 ± 1 |
| C.C=C1CC(C)COC1=C | 83 ± 2 | 24 ± 1 |
| CC/C=C(\C)CC(C)C=O | 101 ± 1 | 8 ± 1 |